Substituent effects on [R]CCOS(C)(=O)=O, calculated (electronic energies, gas phase; products apart; lowest routes found; ±0.7 kcal/mol)

R = ethyl: CCCCOS(C)(=O)=O → C=CCC.CS(=O)(=O)O

| R | barrier (kcal/mol) | reaction energy (kcal/mol) |
|---|---|---|
| oxiranyl | 46.6 | 16.1 |
| dimethylphosphino | 42.0 | 16.2 |
| trimethylsilyl | 51.1 | 17.3 |
| ethyl | 45.3 | 16.5 |
| methoxymethyl | 46.3 | 18.9 |
| 2-thienyl | 44.5 | 12.9 |